[1,5] shift of a group, calculated (electronic energies, gas phase; closed-shell steps only)

(barrier; kcal/mol)
- BrN1C=CC=CC1 → BrC1C=CC=NC1: 12.9 ± 0.5
- CC([SiH3])C#CC(N)=O → CC=C=C=C(N)O[SiH3]: 41.4 ± 0.6
- CC1=CC(C)C(C)=C1 → CC1=CC(C)(C)C=C1: 46.0 ± 0.3
- CC(C)(C)N1C=CC=CC1 → CC(C)(C)C1C=CC=NC1: 55.9 ± 2.1
- C=NC1=C(N)C1Cl → NC1=CC/1=N\CCl: 21.2 ± 0.5
- Nc1ccc(N2C=CC=CC2)cc1 → Nc1ccc(C2C=CC=NC2)cc1: 61.9 ± 0.9
- O=C(O)N1C=CC=CC1 → O=C(O)C1C=CC=NC1: 58.9 ± 0.7
- CS(=O)(=O)N1C=CC=CC1 → CS(=O)(=O)C1C=CC=NC1: 42.3 ± 0.7
- CC1(F)C=NC(O)=CO1 → CC1OC(F)=CN=C1O: 68.2 ± 0.7
- O=CN1C=CC=CC1 → O=CC1C=CC=NC1: 55.0 ± 0.6
- CC(=O)CN1C=CC=CC1 → CC(=O)CC1C=CC=NC1: 52.7 ± 2.1
- C#CO/C(C#CCF)=C\N → C#COC(=C=C=C)C(N)F: 63.1 ± 0.8
- COc1ccc(N2C=CC=CC2)cc1 → COc1ccc(C2C=CC=NC2)cc1: 62.2 ± 1.0
- COCN1C=CC=CC1 → COCC1C=CC=NC1: 57.1 ± 0.6
- ClN1C=CC=CC1 → ClC1C=CC=NC1: 17.4 ± 0.5